Loss of methane, calculated (electronic energies, gas phase; products apart; closed-shell steps only)

barrier, reaction energy in kcal/mol
CCCB1OCC=C1C | C.C=CB1OCC=C1C | 94 ± 2 | 19 ± 1
C/C=C(/O)[SiH2]C | C.C/C=C1/O[SiH2]1 | 68 ± 1 | 23 ± 1
CC1=C(N)CC[SiH2]C1C | C.CC1=C[SiH2]CC=C1N | 71 ± 1 | 15 ± 1
C[C@@H]1C=CPO[C@]1(C)O | C.CC1(O)C=CC=PO1 | 71 ± 1 | 11 ± 1
C[SiH](C)NOC1CCC1 | C.C/[SiH]=N\OC1CCC1 | 86 ± 1 | 48 ± 1
CC1N=C(N)NCO1 | C.NC1=NCOC=N1 | 76 ± 1 | 14 ± 1
CC1C(=S)C/C1=C/O | C.O=CC1=CC(=S)C1 | 69 ± 1 | 12 ± 1
CCSC(C)(N)C(C)C | C.CCSC(=N)C(C)C | 98 ± 2 | 9 ± 1
CC/C=C(/C=N)NC | C.C=C/C(C=N)=N/C | 72 ± 1 | 24 ± 1
CC/C=C(\N)SN | C.C=CC(=N)SN | 72 ± 1 | 13 ± 1